Computed reactions, easiest found (gas phase, electronic energies; products apart; ±0.6 kcal/mol)

# CC(C)(CO)C(=N)C[SiH3]

| product | barrier (kcal/mol) | reaction energy (kcal/mol) | kind |
|---|---|---|---|
| C=O.CC(C)=C(N)C[SiH3] | 40.1 | 23.3 | loss of formaldehyde |
| CC(=N)C(C)(C)CO[SiH3] | 58.2 | -22.1 |  |
| CC1(C)COC1(N)C[SiH3] | 58.9 | 6.5 |  |
| CC1(C)C[SiH2]CC1=N.O | 88.9 | -11.9 | loss of water |
| C=O.CC(C)C(=N)C[SiH3] | 92.4 | 19.7 | loss of formaldehyde |
| CC(C)(C#N)CO.C[SiH3] | 94.7 | 3.0 |  |
| CC(C)CO.N#CC[SiH3] | 100.8 | 6.6 |  |

* * *

# N=C=C1NC1=O

| product | barrier (kcal/mol) | reaction energy (kcal/mol) | kind |
|---|---|---|---|
| N=C=CN=C=O | 49.0 | -42.9 |  |
| N#CC1=C(O)N1 | 49.8 | 8.1 | [1,5] hydrogen shift |
| O=C1NC12C=N2 | 60.9 | 12.1 |  |